Lowest calculated barriers found (gas phase, no zero-point energy; reactants and products apart; closed-shell steps only; machine-learned potential, ±0.6 kcal/mol)

From OC[C@H]1CC[C@@H](CF)C1
- C=C1CCC(CO)C1.F: barrier 63.1 kcal/mol, ΔE = +11.2 kcal/mol
- C=C1CCC(CF)C1.O: barrier 72.8 kcal/mol, ΔE = +9.7 kcal/mol
- C[C@@]1(F)CC[C@H](CO)C1: barrier 79.6 kcal/mol, ΔE = -8.4 kcal/mol
- C=O.FCC1CCCC1: barrier 92.0 kcal/mol, ΔE = +19.6 kcal/mol

From CCC1(S)CNC1
- CCC(=S)CNC: barrier 65.7 kcal/mol, ΔE = -6.3 kcal/mol
- CCC1=CNC1.S: barrier 66.0 kcal/mol, ΔE = +23.5 kcal/mol
- CC=C1CNC1.S: barrier 73.1 kcal/mol, ΔE = +23.0 kcal/mol
- CC.S=C1CNC1: barrier 78.0 kcal/mol, ΔE = +21.2 kcal/mol

From C=CCSC=S.CC(O)(P)OP
- CC(O)(P)OPCCCSC=S: barrier 30.0 kcal/mol, ΔE = -30.4 kcal/mol
- CC(P)(OP)OCCCSC=S: barrier 55.1 kcal/mol, ΔE = -13.3 kcal/mol

From C=C(COC)NC
- C=C(C)NC.C=O: barrier 54.2 kcal/mol, ΔE = +9.2 kcal/mol
- C/N=C(/C)COC: barrier 64.8 kcal/mol, ΔE = +0.3 kcal/mol
- C=C([CH-]OC)[NH2+]C: barrier 77.2 kcal/mol, ΔE = +62.2 kcal/mol

From O[C@H]1CC[C@H](c2ccc(F)cc2)C1
- CC(CCC=O)c1ccc(F)cc1: barrier 86.2 kcal/mol, ΔE = +5.8 kcal/mol

From C[C@H]1N[C@H]1[C@H](P)COS
- C/C=[NH+]\[CH-]C(P)COS: barrier 49.8 kcal/mol, ΔE = +19.1 kcal/mol
- C.P[C@H](COS)[C@H]1C=N1: barrier 108.2 kcal/mol, ΔE = +30.3 kcal/mol